Lowest calculated barriers found (electronic energies, gas phase; products apart; from a machine-learned potential, ±0.6 kcal/mol)

Reactions of CC1=NN(Cl)CO1

| product | barrier (kcal/mol) | reaction energy (kcal/mol) | kind |
|---|---|---|---|
| C=[N+](Cl)/N=C(/C)[O-] | 25.6 | 19.4 | ring opening |
| CC1(Cl)N=NCO1 | 26.7 | -20.8 | [1,3] shift of a group |
| CC(=O)/N=N\CCl | 43.5 | -6.8 |  |

Reactions of C=C(OC#N)C(C)F

| product | barrier (kcal/mol) | reaction energy (kcal/mol) | kind |
|---|---|---|---|
| C#CC(C)F.N=C=O | 46.3 | 7.0 | loss of isocyanic acid |
| C=C=C(C)F.N=C=O | 54.5 | 6.4 | loss of isocyanic acid |
| CC(F)C(=O)CC#N | 61.0 | -27.8 | [1,3] shift of a group |
| C=CC(=C)OC#N.F | 64.4 | 11.2 | loss of hydrogen fluoride |
| C=C1O[C]NC1(C)F | 74.0 | 6.5 |  |
| C=C(F)C(C)OC#N | 75.8 | -0.4 |  |
| C=C1OC(=N)CC1F | 83.6 | -20.7 |  |

Reactions of C=CC(NC)C(O)O

| product | barrier (kcal/mol) | reaction energy (kcal/mol) | kind |
|---|---|---|---|
| C/C=C\NC.O=CO | 43.3 | 1.0 | loss of formic acid |
| C=CC(C=O)NC.O | 44.4 | 14.4 | loss of water |
| C/C=C\C(O)O.C=N | 54.5 | 20.8 |  |
| C=C/C(=C\O)NC.O | 78.1 | 17.9 | loss of water |
| C=C/C(=C/O)NC.O | 78.2 | 13.0 | loss of water |
| C=CCNC.O=CO | 79.0 | 6.7 | loss of formic acid |
| C[C@H]1CN[C@@H]1C(O)O | 102.1 | 2.6 |  |

Reactions of CCOC(=C=O)C=N

| product | barrier (kcal/mol) | reaction energy (kcal/mol) | kind |
|---|---|---|---|
| C=C.N=CC(=O)C=O | 50.0 | 8.8 | loss of ethylene |
| N/C=C1/OCCC1=O | 70.0 | -31.4 |  |